[R]CCl with hydroxyborane: calculated barriers against R (gas phase, no zero-point energy; reactants and products apart; lowest routes found; from a machine-learned potential, ±0.5 kcal/mol)

R = isopropenyl: BO.C=C(C)CCl → C=C(C)C(Cl)BO.[H][H]

R,barrier / kcal/mol,reaction energy / kcal/mol
cyclobutyl,48.1,1.8
vinyl,42.1,2.3
chloro,44.2,0.3
H,44.2,3.2
difluoromethyl,45.9,0.9
isopropenyl,47.1,1.1
bromo,43.1,-0.9
cyclopropyl,45.9,2.7
trifluoromethyl,45.5,0.9
cyano,43.6,0.4